Loss of ethylene, calculated (gas phase, electronic energies; products apart, ions in contact; closed-shell steps only; machine-learned potential)

reaction energy, barrier in kcal/mol
- C=C=NC(=C)/C=N/OCC → C=C.C=C=NC(=C)CN=O: 36.9 ± 0.7, 65.0 ± 0.7
- CCOC(F)OCC(C)C → C=C.CC(C)COC(O)F: 15.3 ± 0.7, 68.6 ± 0.7
- CCSC#CN(C)SC → C=C.CSN(C)C=C=S: 17.5 ± 0.7, 43.9 ± 0.6
- CCCCP(=O)(OC)OC → C=C.CCP(=O)(OC)OC: 25.8 ± 0.7, 95.3 ± 2.1
- CC/N=C/CO → C=C.N=CCO: 23.2 ± 0.4, 73.8 ± 0.4
- CCC(=O)/C(C)=C\S → C=C.CC(=C=O)CS: 37.7 ± 0.6, 72.6 ± 0.6
- C=CCC1CC[C+](C)C1 → C=C.C[C+]1CC[C@H]2C[C@@H]12: 14.2 ± 0.4, 48.8 ± 0.4
- CCC(C)(C#CCF)PC → C=C.CPC(C)=C=CCF: 22.4 ± 0.7, 60.3 ± 0.7
- CCNSC(N)N → C=C.NSC(N)N: 20.8 ± 0.5, 81.6 ± 0.5
- CCC(=N)[C@H](C)C[C@H](C)Cl → C=C.C[C@@H](C=N)C[C@H](C)Cl: 31.2 ± 0.7, 88.7 ± 2.1
- CCC(=C=O)C(C=N)OC → C=C.COC(C#CO)C=N: 57.1 ± 0.7, 72.0 ± 0.7
- C=C(OC)C(=O)NCC → C=C.C=C(OC)C(N)=O: 22.4 ± 0.6, 93.6 ± 0.6
- CCC/N=C\C(C)=O → C=C.C=NCC(C)=O: 24.9 ± 0.6, 54.3 ± 0.6